Easiest reactions found, calculated (gas phase, electronic energies; products apart; machine-learned potential)

# C1=N[C@H]2C[C@@H]1O2
  C1=CN2CC2O1   Ea = 1.54 ± 0.09 eV, energy change -0.18 ± 0.02 eV  ([1,3] shift of a group)
  C1=N[C@H]2O[C@H]2C1   Ea = 1.56 ± 0.02 eV, energy change -0.84 ± 0.02 eV  ([1,3] shift of a group)
  C1=N[C@@H]2C[C@@H]2O1   Ea = 1.61 ± 0.02 eV, energy change -0.99 ± 0.02 eV  ([1,3] shift of a group)
  C1=CN2OC2C1   Ea = 1.77 ± 0.09 eV, energy change 0.53 ± 0.02 eV  ([1,3] shift of a group)
  C=C/N=C\C=O   Ea = 1.81 ± 0.02 eV, energy change -0.73 ± 0.02 eV
  C=C/C=N\C=O   Ea = 2.14 ± 0.02 eV, energy change -1.25 ± 0.02 eV

---

# CC1=C=C(C)C2=C(CC2)O1
  CC#C/C(C)=C1/CCC1=O   Ea = 0.19 ± 0.02 eV, energy change -1.25 ± 0.02 eV  (ring opening)
  C=C1C=C(C)C2=C(CC2)O1   Ea = 1.91 ± 0.02 eV, energy change -1.64 ± 0.02 eV  ([1,3] hydrogen shift)

---

# CCOCC/N=C(/O)C#N
  CCOCCNC(=O)C#N   Ea = 1.64 ± 0.03 eV, energy change -0.64 ± 0.03 eV  ([1,3] hydrogen shift)

---

# CCC(=O)[C@H](C(=N)N)[C@@H](C)S
  CC/C(O)=C\C(=N)N.CC=S   Ea = 1.99 ± 0.03 eV, energy change 1.55 ± 0.03 eV
  CCC(=O)N/C(N)=C/C(C)S   Ea = 2.08 ± 0.03 eV, energy change -0.03 ± 0.03 eV  ([1,3] shift of a group)
  CCC(=O)[C@H](C#N)[C@@H](C)S.N   Ea = 2.85 ± 0.03 eV, energy change 0.57 ± 0.03 eV  (loss of ammonia)
  CC=S.CCC(=O)CC(=N)N   Ea = 3.66 ± 0.03 eV, energy change 1.05 ± 0.03 eV
  CCC(=O)SC(C)CC(=N)N   Ea = 3.81 ± 0.03 eV, energy change -0.19 ± 0.03 eV
  CC(S)CC(=N)N.CC=C=O   Ea = 4.04 ± 0.03 eV, energy change 1.42 ± 0.03 eV

---

# CC(C)=CCNCC=O
  CC1(C)C=CNCC1O   Ea = 2.17 ± 0.03 eV, energy change -0.83 ± 0.03 eV
  C=C(C)C.C=NCC=O   Ea = 4.38 ± 0.03 eV, energy change 0.85 ± 0.03 eV

---

# S=C1CCSC1=S
  C1C[C@@]23S[C@]2(S1)S3   Ea = 2.10 ± 0.02 eV, energy change 1.49 ± 0.02 eV
  S=CCC(=S)C=S   Ea = 3.20 ± 0.09 eV, energy change 1.15 ± 0.02 eV
  CC=C=S.S=C=S   Ea = 3.80 ± 0.02 eV, energy change 0.76 ± 0.02 eV
  SC12SCC=C1S2   Ea = 3.90 ± 0.02 eV, energy change 1.85 ± 0.02 eV